Computed reactions, easiest found (gas phase, no zero-point energy; products in contact; closed-shell steps only; from a machine-learned potential)

Start: CC1=N/C(=C(\C)Br)C[SiH2]1

| product | barrier (kJ/mol) | reaction energy (kJ/mol) |
|---|---|---|
| CC1=[SiH]CC(C(C)Br)=N1 | 248 ± 3 | 93 ± 3 |
| C=C1N/C(=C(\C)Br)C[SiH2]1 | 292 ± 3 | 28 ± 3 |
| C=CC1=[N+]=C(C)[SiH2]C1.[Br-] | 319 ± 3 | 218 ± 13 |